Calculated reactions, lowest barriers found (electronic energies, gas phase; products apart)

**O=NCC(Br)(Br)N=O**

| product | barrier (kcal/mol) | reaction energy (kcal/mol) | kind |
|---|---|---|---|
| C=C(Br)N=O.O=NBr | 31.0 ± 0.6 | 6.7 ± 0.6 |  |
| O=[N+]=CC(Br)(Br)N[O-] | 47.8 ± 2.1 | 11.9 ± 2.1 | [1,3] hydrogen shift |
| O=NC(Br)(Br)/C=N/O | 61.7 ± 0.6 | -13.1 ± 0.6 | [1,3] hydrogen shift |